Lowest calculated barriers found (electronic energies, gas phase; products apart; closed-shell steps only; from a machine-learned potential)

reaction, reaction energy, barrier (eV)
C=C1B(C)NC1(C)P>>C=CB(C)NC(C)=P  -0.36 ± 0.02  2.08 ± 0.03
C=C1B(C)NC1(C)P>>C=C1B(C)N[PH2]=C1C  +0.12 ± 0.03  2.42 ± 0.02
C=C1B(C)NC1(C)P>>C=C=C(C)P.CB=N  +1.34 ± 0.02  2.42 ± 0.02
C=C1B(C)NC1(C)P>>C=C(B(C)N)C(C)=P  -0.68 ± 0.02  2.50 ± 0.02
C=C1B(C)NC1(C)P>>CB1N[C@]2(C)P[C@]12C  -0.04 ± 0.02  2.63 ± 0.09
Cc1ccc(/C=C(\O)C2CC2)cc1>>C=CC/C(O)=C/c1ccc(C)cc1  -0.25 ± 0.02  2.76 ± 0.09
C=C1C[C@H]2S[C@@]2(O)C1=C>>C=C1CC(S)C(=O)C1=C  -0.39 ± 0.03  1.14 ± 0.03
C=C1C[C@H]2S[C@@]2(O)C1=C>>O[C@@]12S[C@@H]1CC1=C2CC1  +0.95 ± 0.03  2.36 ± 0.03
C=C1C[C@H]2S[C@@]2(O)C1=C>>C=C1C=CC(O)(S)C1=C  +0.10 ± 0.03  2.65 ± 0.03
C=C1C[C@H]2S[C@@]2(O)C1=C>>C=C1CCSC(=O)C1=C  -0.63 ± 0.03  3.42 ± 0.03
CCC1(F)C(=S)CP1Cl>>CC/C(F)=C1/CP(Cl)S1  -0.62 ± 0.03  1.11 ± 0.03
CCC1(F)C(=S)CP1Cl>>CCC1(Cl)C(=S)CP1F  -0.35 ± 0.03  1.72 ± 0.03
CCC1(F)C(=S)CP1Cl>>C=PCl.CCC(F)=C=S  +1.80 ± 0.03  2.09 ± 0.03
CCC1(F)C(=S)CP1Cl>>CCC1(F)P=CC1=S.Cl  +1.36 ± 0.03  2.53 ± 0.03
CCC1(F)C(=S)CP1Cl>>CCC1(F)C(S)=CP1Cl  -0.09 ± 0.03  2.83 ± 0.03